Lowest calculated barriers found (electronic energies, gas phase; products apart; closed-shell steps only)

Reactions of N=CCCC(=N)O

| product | barrier (kcal/mol) | reaction energy (kcal/mol) |
|---|---|---|
| NC1CCC(=O)N1 | 31.3 ± 0.5 | -19.7 ± 0.5 |
| N=CCCC(N)=O | 38.3 ± 0.5 | -11.2 ± 0.5 |
| N=C1CCC(N)O1 | 52.3 ± 0.5 | -5.0 ± 0.5 |
| NC1CCC(O)=N1 | 59.5 ± 0.5 | -9.1 ± 0.5 |
| N=C1CCC=N1.O | 76.5 ± 0.5 | +8.0 ± 0.5 |
| C=C(N)O.C=C=N | 87.1 ± 0.5 | +43.2 ± 0.5 |
| CCC=N.N=C=O | 91.3 ± 0.5 | +7.0 ± 0.5 |
| C#N.CCC(=N)O | 106.6 ± 0.5 | +11.1 ± 0.5 |

Reactions of C#CC(C)(S)C(=C)O

| product | barrier (kcal/mol) | reaction energy (kcal/mol) |
|---|---|---|
| C#C[C@]1(C)S[C@]1(C)O | 47.1 ± 0.6 | -6.0 ± 0.6 |
| C=C=C(C)S.C=C=O | 50.5 ± 0.6 | +12.9 ± 0.6 |
| C#CC(C)(S)C(C)=O | 59.9 ± 0.6 | -12.0 ± 0.6 |
| C#CO.C=C=C(C)S | 80.3 ± 0.6 | +46.5 ± 0.6 |
| C#C.C=C(O)C(C)=S | 84.0 ± 0.6 | +14.3 ± 0.6 |

Reactions of CN(C)C#CC(F)=S

| product | barrier (kcal/mol) | reaction energy (kcal/mol) |
|---|---|---|
| CN(C)C1=C=C(F)S1 | 43.3 ± 0.6 | +30.7 ± 0.6 |
| CN(C)C(F)=C=C=S | 49.5 ± 0.6 | -11.6 ± 0.6 |
| C=[N+](C)/[C-]=C/C(F)=S | 61.3 ± 0.6 | +24.4 ± 0.6 |
| CN1CC1=C=C(F)S | 68.3 ± 0.6 | +27.7 ± 0.6 |
| CN(C)C1=C2SC21F | 73.5 ± 2.1 | +40.9 ± 0.6 |
| CN=C=C=C(F)SC | 75.0 ± 2.1 | +1.9 ± 0.6 |

Reactions of CO/C(C)=C/C(C)(C)C

| product | barrier (kcal/mol) | reaction energy (kcal/mol) |
|---|---|---|
| CC#CC(C)(C)C.CO | 78.0 ± 0.4 | +27.0 ± 0.4 |
| C=C=CC(C)(C)C.CO | 79.4 ± 0.4 | +30.0 ± 0.4 |
| CO[C@H]1C[C@@H]1C(C)(C)C | 82.3 ± 2.0 | +10.2 ± 0.4 |
| CO[C@H](C)[C@@H]1CC1(C)C | 90.6 ± 2.0 | +7.4 ± 0.4 |
| CO/C=C(\C)C(C)(C)C | 128.7 ± 0.4 | +1.3 ± 0.4 |

Reactions of C[C@H]1C[C@H]1[C@@H](Cl)C=S

| product | barrier (kcal/mol) | reaction energy (kcal/mol) |
|---|---|---|
| C[C@H]1C[C@H]1C=C=S.Cl | 60.2 ± 0.6 | +17.8 ± 0.6 |
| C[C@H]1C[C@H]1/C(Cl)=C\S | 63.5 ± 0.6 | -0.5 ± 0.6 |
| CC1C=C1.S/C=C/Cl | 67.8 ± 0.6 | +54.1 ± 0.6 |
| C[C@H](Cl)[C@H]1C[C@@H]1C=S | 78.6 ± 2.1 | -4.9 ± 0.6 |

Reactions of COC(C)([SiH3])CS

| product | barrier (kcal/mol) | reaction energy (kcal/mol) |
|---|---|---|
| CO[SiH2]C(C)CS | 51.7 ± 0.5 | -39.3 ± 0.5 |
| COC1(C)CS1.[SiH4] | 62.8 ± 0.6 | +19.8 ± 0.5 |
| C=C([SiH3])CS.CO | 64.0 ± 0.5 | +13.6 ± 0.5 |
| C=S.COC(C)[SiH3] | 79.7 ± 0.5 | +28.9 ± 0.5 |
| CCC([SiH3])(S)OC | 81.6 ± 0.5 | -1.4 ± 0.5 |
| COC(C)([SiH3])C=S.[H][H] | 86.4 ± 0.5 | +33.4 ± 0.5 |

Reactions of C[C@H](ON)[C@@](C)(N)O

| product | barrier (kcal/mol) | reaction energy (kcal/mol) |
|---|---|---|
| CC(=O)C(C)ON.N | 39.3 ± 0.6 | +9.9 ± 0.6 |
| CC(=N)C(C)ON.O | 56.1 ± 0.6 | +13.6 ± 0.6 |
| C=C(O)C(C)ON.N | 78.7 ± 0.6 | +22.2 ± 0.6 |

Reactions of C=C=C=C1S[C@H](C)[C@@H](F)C1=O

| product | barrier (kcal/mol) | reaction energy (kcal/mol) |
|---|---|---|
| C=C=CC(=S)C(=O)C(F)C=C | 67.4 ± 0.8 | +13.7 ± 0.8 |
| C=C=C=C1[SH+]C(C)C(F)=C1[O-] | 70.7 ± 0.8 | +64.4 ± 0.8 |
| C[C@H]1SC(C2=C=C2)=C(O)[C@@H]1F | 78.8 ± 0.8 | +34.0 ± 0.8 |
| C[C@H]1S[C@@]23C#CC[C@@]2(O3)[C@@H]1F | 88.6 ± 0.8 | +68.3 ± 0.9 |